Computed reactions and barriers (gas phase, electronic energies; reactants and products apart; machine-learned potential)

[C@H:1]12[CH2:2][C@H:3]1[CH2:4]2>>[CH:1]([CH:3]=[CH2:2])=[CH2:4]
broken C1-C2, C3-C4
reaction energy -113 ± 1 kJ/mol, barrier 179 ± 1 kJ/mol

---

C1=NCO[N:3]=[CH:4]1.FC1[CH:1]=C[NH:2]1>>F[C@H]1[C@@H:1]([C@@H:4]2C=NCO[NH:3]2)C=[N:2]1
broken N2-H5; formed C1-C4, H5-N3
reaction energy -101 ± 3 kJ/mol, barrier 91 ± 3 kJ/mol

C1=NOC[N:4]=[CH:3]1.FC1[CH:1]=C[NH:2]1>>F[C@H]1[C@@H:1]([C@@H:3]2C=NOC[NH:4]2)C=[N:2]1
broken N2-H5; formed C1-C3, H5-N4
reaction energy -114 ± 3 kJ/mol, barrier 91 ± 3 kJ/mol

C1=[N:3]CO[N:4]=C1.FC1N[CH:2]=[CH:1]1>>F[C@@H]1N[C@H:2]2[C@@H:1]1[N:4]1C=C[N:3]2CO1
formed C1-N4, C2-N3
reaction energy -77 ± 3 kJ/mol, barrier 116 ± 3 kJ/mol

C1=NO[CH2:4]N=[CH:3]1.FC1N[CH:2]=[CH:1]1>>F[C@@H]1N[C@H:2]([C@@H:3]2C=NO[CH:4]=N2)[CH2:1]1
broken C4-H5; formed C1-H5, C2-C3
reaction energy -184 ± 3 kJ/mol, barrier 135 ± 4 kJ/mol

C1=NCO[N:3]=[CH:4]1.F[CH:1]1C=[CH:2]N1>>F[C:1]1=C[CH:2]([N:3]2OCN=C[CH2:4]2)N1
broken C1-H5; formed C2-N3, H5-C4
reaction energy -69 ± 3 kJ/mol, barrier 183 ± 3 kJ/mol

---

CC1(P[OH:1])C=N1.N=[C:2]1CN[CH:3]1N>>C[C@]1(P[O:1][C@H:3](N)NC[CH:2]=N)C=N1
broken O1-H4, C2-C3; formed O1-C3, H4-C2
reaction energy -92 ± 4 kJ/mol, barrier 146 ± 4 kJ/mol

CC1([PH:1][OH:2])[CH:3]=[N:4]1.NC1N[CH2:7][C:6]1=[NH:5]>>CC1([P:1]=[O:2])[CH2:3][NH:4]1.NC(N[CH3:7])[C:6]#[N:5]
broken P1-H8, O2-H9, N5-H10, C6-C7; formed C3-H8, N4-H10, H9-C7
reaction energy -144 ± 4 kJ/mol, barrier 242 ± 4 kJ/mol

---

NC1=N[NH:1][CH:2]([Cl:3])CO1>>NC1=N[N:1]=[CH:2]CO1.[ClH:3]
broken N1-H4, C2-Cl3; formed Cl3-H4
reaction energy +68 ± 2 kJ/mol, barrier 101 ± 3 kJ/mol

NC1=NN[CH:1]([Cl:2])[CH2:3]O1>>NC1=NN[CH:1]=[CH:3]O1.[ClH:2]
broken C1-Cl2, C3-H4; formed Cl2-H4
reaction energy +87 ± 2 kJ/mol, barrier 128 ± 2 kJ/mol

ClC1COC([NH2:1])=[N:2]N1>>ClC1COC(=[NH:1])[NH:2]N1
broken N1-H3; formed N2-H3
reaction energy +51 ± 2 kJ/mol, barrier 245 ± 2 kJ/mol

ClC1C[O:3][C:2]([NH2:1])=NN1>>ClC(C[OH:3])NN=[C:2]=[NH:1]
broken N1-H4, C2-O3; formed O3-H4
reaction energy +115 ± 2 kJ/mol, barrier 284 ± 2 kJ/mol